Lowest calculated barriers found (gas phase, no zero-point energy; products apart; closed-shell steps only)

C[C@@H]1C[C@]2(Cl)[C@H](C)[C@]12C
- C/C=C1\C[C@@H](C)[C@]1(C)Cl: barrier 43.8 ± 0.7 kcal/mol, ΔE = -11.7 ± 0.6 kcal/mol
- C=C(Cl)C(C)/C(C)=C\C: barrier 64.6 ± 2.1 kcal/mol, ΔE = -10.9 ± 0.6 kcal/mol
COc1ccc(C2C=CNC=C2)cc1
- COc1ccc([C@@H]2[C@@H]3C=NC[C@@H]32)cc1: barrier 71.7 ± 1.0 kcal/mol, ΔE = +11.3 ± 1.0 kcal/mol
CC(N)PCC(=O)O
- CC1NC(O)(O)CP1: barrier 38.0 ± 0.6 kcal/mol, ΔE = +5.5 ± 0.6 kcal/mol
- CC(N)P1CC1(O)O: barrier 55.0 ± 0.6 kcal/mol, ΔE = +29.0 ± 0.6 kcal/mol
- CC1NC(=O)CP1.O: barrier 61.9 ± 0.6 kcal/mol, ΔE = -0.4 ± 0.6 kcal/mol  (loss of water)
- CC(N)PC=C(O)O: barrier 70.3 ± 0.6 kcal/mol, ΔE = +17.8 ± 0.6 kcal/mol  ([1,3] hydrogen shift)
- CPC(C)N.O=C=O: barrier 71.9 ± 0.6 kcal/mol, ΔE = -5.1 ± 0.6 kcal/mol  (loss of carbon dioxide)
- CC(N)PC=C=O.O: barrier 75.4 ± 0.6 kcal/mol, ΔE = +31.7 ± 0.6 kcal/mol  (loss of water)
- C.N=CPCC(=O)O: barrier 83.8 ± 2.1 kcal/mol, ΔE = +18.1 ± 0.6 kcal/mol  (loss of methane)
C=C(S)/C(C=O)=C/C
- C=C/C(=C\O)C(=C)S: barrier 32.6 ± 0.6 kcal/mol, ΔE = +5.4 ± 0.6 kcal/mol  ([1,5] hydrogen shift)
- CC1CC(S)=C1C=O: barrier 35.0 ± 0.6 kcal/mol, ΔE = +0.5 ± 0.6 kcal/mol  (ring closure (ring of 4))
- C/C=C1/C(=S)CC1O: barrier 43.4 ± 0.6 kcal/mol, ΔE = +7.3 ± 0.6 kcal/mol
- CC/C(C=O)=C1/CS1: barrier 44.2 ± 2.1 kcal/mol, ΔE = +0.3 ± 0.6 kcal/mol
- C/C=C(\C=O)C(C)=S: barrier 52.6 ± 0.6 kcal/mol, ΔE = -5.4 ± 0.6 kcal/mol  ([1,3] hydrogen shift)
- C[C@@H]1CC(=S)[C@H]1C=O: barrier 54.8 ± 2.1 kcal/mol, ΔE = +1.0 ± 0.6 kcal/mol
- C=C/C(C=O)=C(\C)S: barrier 66.9 ± 0.6 kcal/mol, ΔE = -4.3 ± 0.6 kcal/mol  ([1,5] hydrogen shift)